Isomers, calculated energies in kJ/mol (gas phase, no zero-point energy; best shapes found; machine-learned potential, ±3 kJ/mol)

O=C1OC(Br)C2=C1COC2  0
O=C1O[C@H](Br)[C@H]2COC=C12  2
C=C(C=O)C(C=O)C(=O)Br  24
O=C1OC(Br)=C2COCC12  32
O=C=C1COCC1C(=O)Br  45